Calculated reaction energies (electronic energies, gas phase; products apart; closed-shell steps only; from a machine-learned potential)

C=C(C)/N=C\CCC(C)=O
* CC1=CCC=NC(C)(C)O1, reaction energy -0.02 ± 0.03 eV

C=C(C)/N=N/CC
* CCN1CC(C)=N1, reaction energy 0.36 ± 0.02 eV  (ring closure (ring of 4))
* C=C(C)N/N=C/C, reaction energy -0.08 ± 0.02 eV  ([1,3] hydrogen shift)
* CC(C)=NN1CC1, reaction energy 0.53 ± 0.02 eV

N#CC(N)(S)/C=C/Br
* N#CC([NH3+])([S-])/C=C/Br, reaction energy 0.92 ± 0.02 eV  ([1,3] hydrogen shift)
* N#CC(=N)/C=C/Br.S, reaction energy 0.52 ± 0.02 eV  (loss of hydrogen sulfide)
* C#N.NC(=S)/C=C/Br, reaction energy 0.10 ± 0.02 eV  (loss of hydrogen cyanide)
* C=CBr.N#CC(N)=S, reaction energy 0.30 ± 0.02 eV
* N#C[C@@]1(N)S[C@H]1CBr, reaction energy -0.35 ± 0.02 eV
* N=C1SC1(N)/C=C/Br, reaction energy 0.46 ± 0.02 eV

CC/C(O)=C(\C)C#N
* CCC(=O)C(C)=C=N, reaction energy 0.63 ± 0.02 eV  ([1,5] hydrogen shift)
* CCC(=O)C(C)C#N, reaction energy -0.17 ± 0.02 eV  ([1,3] hydrogen shift)
* CC=C=C(C)C#N.O, reaction energy 1.43 ± 0.02 eV  (loss of water)
* CC.CC(=C=O)C#N, reaction energy 1.05 ± 0.02 eV  (loss of ethane)
* CC(=C=N)C1(O)CC1, reaction energy 1.83 ± 0.02 eV

CS[Si@@H]1C=C2C[C@H]2C1
* CS[SiH]1C=CC=CC1, reaction energy -1.71 ± 0.02 eV
* C=C1C=C[SiH](SC)C1, reaction energy -1.69 ± 0.02 eV

CC(/C=[NH+]/C(C)(C)S)[SiH-]Cl
* CC(/C=N/C(C)(C)S)[SiH2]Cl, reaction energy -1.14 ± 0.03 eV  ([1,4] hydrogen shift)
* C.CC(=S)/[NH+]=C/C(C)[SiH-]Cl, reaction energy 0.28 ± 0.03 eV  (loss of methane)
* C.CC(C)(S)/N=C/C=[SiH]/Cl, reaction energy 0.56 ± 0.03 eV  (loss of methane)
* C.CC(=[SH+])/N=C/C(C)[SiH-]Cl, reaction energy 0.75 ± 0.03 eV  (loss of methane)

CC1(C)CC12COC=N2
* C=C(C)CC1=NCOC1, reaction energy -0.01 ± 0.03 eV
* CC(C)(C)c1cocn1, reaction energy -0.98 ± 0.03 eV
* CC1(C)CC2=NC1OC2, reaction energy 3.09 ± 0.09 eV  ([1,3] shift of a group)
* C=NC1(C=O)CC1(C)C, reaction energy 0.61 ± 0.03 eV

CN(O)C(O)OP
* CN(O)C=O.OP, reaction energy 0.01 ± 0.02 eV
* C=NC(O)OP.O, reaction energy -0.89 ± 0.02 eV  (loss of water)